Isomers by computed energy, kJ/mol (gas phase, no zero-point energy; best shapes found; ±2 kJ/mol)

[SiH3]OCC1(S)CCCSC1 < CSC[C@@]1(CO[SiH3])S[C@H]1C < C=CC(S)(CO[SiH3])CSC
0, 67, 98

CSC(=N)/N=C\CO < CSNC1N=CCO1 < CSC1N=CCON1 < C=CNC(N=O)SC < CSC1[N-]C=CO[NH2+]1
0, 11, 142, 211, 317

C=C(N)CC(CN)[SiH2]O < CC(=N)CC(O)([SiH3])CN < C=C(N)CC(O)([SiH3])CN < C=C([NH3+])[CH-]C(O)([SiH3])CN < C=C(N)CC([OH2+])([SiH2-])CN
0, 152, 174, 396, 410

C=N/C(P)=C1/CC1C < C/N=C(\P)C1=C(C)C1 < C=C1C/C1=C(\P)NC < CN/C(P)=C1C=C\1C
0, 37, 39, 81